Substituent effects on [R]C=C=C with hydrogen cyanide (addition), computed (gas phase, no zero-point energy; relative to separate molecules; lowest routes found)

R = fluoro: C#N.C=C=CF → C#CC(F)N=C

R,barrier / kcal/mol,reaction energy / kcal/mol
fluoro,40.0 ± 0.4,-5.2 ± 0.4
acetoxy,40.5 ± 0.7,-1.7 ± 0.6
allyl,41.5 ± 0.6,-0.4 ± 0.6
isopropyl,42.4 ± 0.6,0.1 ± 0.6
methoxymethyl,43.1 ± 0.6,0.3 ± 0.6
4-methoxyphenyl,44.1 ± 0.9,4.8 ± 0.9
bromo,44.1 ± 0.4,-0.6 ± 0.4
dimethylphosphino,44.6 ± 0.6,2.3 ± 0.6
trimethylsilyl,45.2 ± 0.6,3.0 ± 0.7
methoxycarbonyl,45.9 ± 0.6,5.6 ± 0.6
dihydroxyboryl,50.3 ± 0.6,5.0 ± 0.6